Isomers, calculated energies in kcal/mol (gas phase, no zero-point energy; best shapes found)

CC(=S)C(C)(C)C(C)C=O < CCC(C)(CC=O)C(C)=S < CC(=S)[C@]1(C)C[C@@H](O)[C@@H]1C
0.0, 0.9 ± 0.7, 11.2 ± 0.7

CC/C=C/OC < C[C@H]1C[C@H]1CO < C=C(C)COC < C/C=C/COC < CCC1COC1 < C=CCCOC < COCC1CC1
0.0, 0.4 ± 0.2, 2.2 ± 0.2, 3.4 ± 0.2, 4.4 ± 0.2, 4.8 ± 0.2, 10.7 ± 0.2

C/C=N/N=C/Cl < C=CN/N=C/Cl < C[C@H]1N=N[C@@H]1Cl
0.0, 10.5 ± 0.4, 13.2 ± 0.4

C=C(C)Oc1ccccc1 < C/C=C/Oc1ccccc1 < C=CCOc1ccccc1 < c1ccc(OC2CC2)cc1 < C=CCC1C=CC=CC1=O < C1=C[C@H]2C(=CC1)O[C@H]1C[C@@H]21 < C1=CC=C(OC2CC2)CC=1
0.0, 3.2 ± 0.4, 6.8 ± 0.4, 12.1 ± 0.4, 14.8 ± 0.4, 30.0 ± 0.4, 87.4 ± 0.4